Lowest calculated barriers found (gas phase, electronic energies; products apart)

reactant: CNC1([SiH3])OCC=C1F
product: C/N=C([SiH3])/C(F)=C\CO
reaction energy: 5.4 ± 0.7 kcal/mol
barrier: 47.3 ± 0.6 kcal/mol

reactant: CNC1([SiH3])OCC=C1F
product: C=N.FC1=C([SiH3])OCC1
reaction energy: 19.5 ± 0.7 kcal/mol
barrier: 56.9 ± 0.7 kcal/mol

reactant: CNC1([SiH3])OCC=C1F
product: C/N=C([SiH3])\C(F)=C/CO
reaction energy: 8.0 ± 0.7 kcal/mol
barrier: 59.7 ± 0.6 kcal/mol

reactant: CNC1([SiH3])OCC=C1F
product: CN.Fc1ccoc1[SiH3]
reaction energy: 2.0 ± 0.6 kcal/mol
barrier: 62.1 ± 0.7 kcal/mol

reactant: CNC1([SiH3])OCC=C1F
product: C/N=C(\[SiH3])OC/C=C/F
reaction energy: 4.6 ± 0.7 kcal/mol
barrier: 71.0 ± 0.7 kcal/mol

reactant: CNC1([SiH3])OCC=C1F
product: CN1[C@@]2(F)CCO[C@@]12[SiH3]
reaction energy: 8.4 ± 0.6 kcal/mol
barrier: 74.9 ± 0.7 kcal/mol

reactant: C=C1CCC1(N)C=N
product: C#CCC/C(N)=C/N
reaction energy: 8.7 ± 0.6 kcal/mol
barrier: 55.0 ± 0.6 kcal/mol

reactant: C=C1CCC1(N)C=N
product: C=C(CC)C(=N)C=N
reaction energy: -11.1 ± 0.6 kcal/mol
barrier: 88.3 ± 0.6 kcal/mol

reactant: OC1(S)NO1
product: [O-]/[NH+]=C(\O)S
reaction energy: -7.5 ± 0.3 kcal/mol
barrier: 31.9 ± 0.4 kcal/mol

reactant: OC1(S)NO1
product: ONC(O)=S
reaction energy: -25.2 ± 0.4 kcal/mol
barrier: 34.0 ± 0.3 kcal/mol

reactant: OC1(S)NO1
product: NOC(O)=S
reaction energy: -20.1 ± 0.4 kcal/mol
barrier: 37.7 ± 0.4 kcal/mol

reactant: OC1(S)NO1
product: NOC(=O)S
reaction energy: -25.9 ± 0.3 kcal/mol
barrier: 39.8 ± 0.4 kcal/mol